Computed reactions, easiest found (gas phase, electronic energies; reactants and products apart; closed-shell steps only; from a machine-learned potential)

# C/C(P)=C\N(C)C

| product | reaction energy (kcal/mol) | barrier (kcal/mol) | kind |
|---|---|---|---|
| C[C@@H]1P[C@@H]1N(C)C | -0.4 ± 0.5 | 46.4 ± 0.5 |  |
| CC(=P)CN(C)C | +1.0 ± 0.5 | 53.6 ± 0.5 | [1,3] hydrogen shift |
| C.CN(C)C=C=P | +26.2 ± 0.5 | 95.2 ± 2.1 | loss of methane |

# CS[C@@H]1[C@@H]2CCN(S2)N1C

| product | reaction energy (kcal/mol) | barrier (kcal/mol) | kind |
|---|---|---|---|
| CS[C@@H]1[C@@H](S)CC=NN1C | -7.3 ± 0.7 | 29.8 ± 0.7 |  |

# CNN=C=CC1CO1

| product | reaction energy (kcal/mol) | barrier (kcal/mol) | kind |
|---|---|---|---|
| C=N.N#CCC1CO1 | -27.1 ± 0.6 | 30.3 ± 0.6 |  |
| C/N=N/[C]/C=C\CO | -2.7 ± 0.6 | 31.7 ± 0.6 |  |
| CN/N=C/C=C\C=O | -39.1 ± 0.6 | 44.4 ± 0.6 |  |
| CN/N=C1/C=COC1 | -39.3 ± 0.6 | 55.1 ± 0.6 | [1,3] shift of a group |
| CN/N=C\C=C/C=O | -34.3 ± 0.6 | 56.4 ± 0.6 |  |
| C/N=N/C=C\C1CO1 | -12.9 ± 0.6 | 57.1 ± 0.6 | [1,3] hydrogen shift |

# CC1=COCNC1N

| product | reaction energy (kcal/mol) | barrier (kcal/mol) | kind |
|---|---|---|---|
| C/C(C=O)=C\N.C=N | +17.5 ± 0.6 | 34.2 ± 0.6 | retro-[4+2] cycloaddition |
| C=N[C@@H](N)[C@@H](C)C=O | +6.8 ± 0.6 | 54.1 ± 0.6 |  |
| C=N[C@@H](N)[C@H](C)C=O | +7.2 ± 0.6 | 56.5 ± 0.6 |  |
| CC1=COCN=C1.N | +12.1 ± 0.6 | 57.4 ± 0.6 | loss of ammonia |
| C/C(C=N)=C/OCN | +14.7 ± 0.6 | 60.2 ± 0.6 |  |

# C=NNCCl.NC1=CN1S

| product | reaction energy (kcal/mol) | barrier (kcal/mol) | kind |
|---|---|---|---|
| C=N[NH+](CCl)C1(N)[CH-]N1S | +17.2 ± 0.7 | 18.8 ± 0.7 | addition |

# COCCP.S=C=CN1CO1

| product | reaction energy (kcal/mol) | barrier (kcal/mol) | kind |
|---|---|---|---|
| COCC=[PH2]OC/N=C/C=S | -56.4 ± 0.8 | 36.8 ± 0.8 |  |

# C=C=C1N=CCN1

| product | reaction energy (kcal/mol) | barrier (kcal/mol) | kind |
|---|---|---|---|
| C=C=C1[N-]CC=[NH+]1 | +39.0 ± 0.5 | 55.0 ± 0.5 | [1,2] hydrogen shift |
| C=Cc1ncc[nH]1 | -43.7 ± 0.5 | 61.2 ± 0.5 | [1,5] hydrogen shift |
| C=CN1C(=C)C1=N | +25.4 ± 0.5 | 68.7 ± 2.2 | [3,3] sigmatropic shift |
| C#CC1=NCCN1 | -4.6 ± 0.5 | 84.3 ± 0.5 | [1,5] hydrogen shift |

# CC1=C2C(=S)CON2CC=N1

| product | reaction energy (kcal/mol) | barrier (kcal/mol) | kind |
|---|---|---|---|
| C=C1N=CCN2OCC(S)=C12 | +5.9 ± 0.8 | 30.0 ± 0.8 | [1,5] hydrogen shift |
| Cc1nccnc1C(=S)CO | -52.2 ± 0.8 | 52.8 ± 0.8 |  |
| C=C/N=C(/C)C1=NOCC1=S | +4.2 ± 0.8 | 52.9 ± 2.2 | ring opening |
| CC1=NCC[n+]2occ([S-])c21 | +0.2 ± 0.8 | 57.3 ± 0.8 | hydrogen shift |
| CC1=C2C([S-])=CO[NH+]2CC=N1 | +37.3 ± 0.8 | 63.6 ± 0.8 | hydrogen shift |

# O=C=NC(=O)NO

| product | reaction energy (kcal/mol) | barrier (kcal/mol) | kind |
|---|---|---|---|
| O=C=N/C(O)=[NH+]/[O-] | +17.8 ± 0.5 | 19.1 ± 0.5 | [1,4] hydrogen shift |
| N=C=O.O=C=[NH+][O-] | +63.0 ± 0.5 | 53.6 ± 0.5 | loss of isocyanic acid |
| N=C=O.O=C=NO | +26.3 ± 0.5 | 55.4 ± 0.5 | loss of isocyanic acid |
| N#CO.O=C=NO | +50.9 ± 0.5 | 59.2 ± 0.5 |  |

# CN[C@@H]1C[C@H](N)O[C@@H]1C

| product | reaction energy (kcal/mol) | barrier (kcal/mol) | kind |
|---|---|---|---|
| CN[C@H](CC=N)[C@@H](C)O | +11.3 ± 0.6 | 56.8 ± 0.6 |  |
| CN[C@@H]1C=CO[C@@H]1C.N | +21.0 ± 0.6 | 73.1 ± 0.7 | loss of ammonia |
| CN[C@H](C)[C@@H](C)OC=N | +6.9 ± 0.6 | 93.8 ± 0.6 |  |
| CCC(CC(N)=O)NC | -17.0 ± 0.6 | 95.0 ± 2.1 |  |
| C/N=C\[C@@H](C)O[C@H](C)N | +15.5 ± 0.6 | 108.2 ± 0.6 |  |

# CCC(=O)/C(CC)=C(\O)C=O

| product | reaction energy (kcal/mol) | barrier (kcal/mol) | kind |
|---|---|---|---|
| CC/C(O)=C(\CC)C(=O)C=O | +3.4 ± 0.4 | 5.5 ± 0.4 | [1,5] hydrogen shift |

# C[C@H](CN)O[C@@H](C)NO

| product | reaction energy (kcal/mol) | barrier (kcal/mol) | kind |
|---|---|---|---|
| C/C=N/O.CC(O)CN | +4.5 ± 0.6 | 54.8 ± 0.6 |  |
| CC(=N)OC(C)CN.O | -36.5 ± 0.6 | 64.8 ± 0.6 | loss of water |